Calculated reactions (gas phase, no zero-point energy; closed-shell steps only; from a machine-learned potential)

Reactant: O=C=C/C=C\Cc1ccccc1
Product: O=C1C=C[C@@H]2C[C@@]23C=CC=C[C@H]13
Barrier: 45.5 ± 2.1 kcal/mol

Reactant: O=C=C/C=C\Cc1ccccc1
Product: O=C1C=CCC1c1ccccc1
Barrier: 65.6 ± 0.5 kcal/mol

* * *

Reactant: CC(N)/C=C(/F)Br
Product: Br.CC1C=C(F)N1
Barrier: 58.4 ± 0.5 kcal/mol

Reactant: CC(N)/C=C(/F)Br
Product: CC([NH3+])/[C-]=C(/F)Br
Barrier: 60.5 ± 0.5 kcal/mol

Reactant: CC(N)/C=C(/F)Br
Product: C=C/C=C(/F)Br.N
Barrier: 72.8 ± 0.5 kcal/mol

Reactant: CC(N)/C=C(/F)Br
Product: C=C(F)Br.CC=N
Barrier: 78.5 ± 0.5 kcal/mol

Reactant: CC(N)/C=C(/F)Br
Product: CC(N)C#CBr.F
Barrier: 80.7 ± 0.5 kcal/mol

Reactant: CC(N)/C=C(/F)Br
Product: N[C@@H]1C[C@@H]1[C@@H](F)Br
Barrier: 88.0 ± 2.1 kcal/mol

* * *

Reactant: CN1C2=CCCC1CSC2
Product: C=C1CCCC(C=S)N1C
Barrier: 42.1 ± 0.7 kcal/mol

Reactant: CN1C2=CCCC1CSC2
Product: C=CCSC/C(C=C)=N\C
Barrier: 49.5 ± 0.7 kcal/mol

Reactant: CN1C2=CCCC1CSC2
Product: C=C1C=CCC(CS)N1C
Barrier: 56.9 ± 2.1 kcal/mol

Reactant: CN1C2=CCCC1CSC2
Product: CN/C1=C\CC/C=C\SC1
Barrier: 66.5 ± 0.7 kcal/mol

Reactant: CN1C2=CCCC1CSC2
Product: [CH2-][NH+]1C2=CCCC1CSC2
Barrier: 81.7 ± 0.7 kcal/mol

Reactant: CN1C2=CCCC1CSC2
Product: C.C1=CC2=NC(C1)CSC2
Barrier: 83.0 ± 0.7 kcal/mol

* * *

Reactant: C=CCC(C)/C=N/N
Product: C=CCN(N)/C=C\C
Barrier: 48.6 ± 0.6 kcal/mol

Reactant: C=CCC(C)/C=N/N
Product: C=CCC(C)C#N.N
Barrier: 59.8 ± 0.6 kcal/mol

Reactant: C=CCC(C)/C=N/N
Product: C[C@@H]1C[C@@H](C)C1=NN
Barrier: 72.8 ± 2.1 kcal/mol

Reactant: C=CCC(C)/C=N/N
Product: C=CC/C(C)=C/NN
Barrier: 73.3 ± 0.6 kcal/mol

Reactant: C=CCC(C)/C=N/N
Product: C=CCC(C)CN=N
Barrier: 87.3 ± 0.6 kcal/mol

Reactant: C=CCC(C)/C=N/N
Product: C[C@@H]1CCC[C@H]1N=N
Barrier: 87.4 ± 0.6 kcal/mol